Calculated relative energies of isomers, kJ/mol (gas phase, electronic energies; best shapes found)

isomer,energy
CCC1C=C(C)OC(=O)C1,0
CC/C(=C/C(C)=O)CC=O,77 ± 2
CCC1(CC=O)C=C(C)O1,174 ± 2

isomer,energy
CC1=NNCC1(Cl)Cl,0
C/C(N=N)=C(\Cl)CCl,72 ± 2
CC1=NNC1(Cl)CCl,89 ± 2
CC1=[NH+][N-]C1(Cl)CCl,211 ± 2

isomer,energy
CC(=O)N/C=C\CCC=O,0
CC(=O)NC1=CCCCO1,2 ± 3
CC(=O)N/C=C/CCC=O,15 ± 3
CC(=O)N[C@@H]1O[C@H]2C[C@@H]1C2,66 ± 3
C=CO[C@@H]1N=C(C)O[C@@H]1C,73 ± 3
C=COC(C=C)NC(C)=O,85 ± 3
C=COC1CCOC(C)=N1,88 ± 3
C=CO[C@@H]1[C@H](C)N1C(C)=O,149 ± 3
C=CO/C=C/COC(C)=N,164 ± 3
C=CC1NC(=C)OCCO1,170 ± 3

isomer,energy
C#CC/C=C/CCC=O,0
C=C=CC/C=C/OC=C,67 ± 2
C#CCC(C=C)OC=C,70 ± 2
C=CO[C@@H]1C=C=C[C@@H]1C,187 ± 2

isomer,energy
CC(C)(C)C1=CCCCO1,0
C=COC1CCCC1(C)C,31 ± 2
CC(C)(C)/C=C/CCC=O,33 ± 2
C=C1O[C@@H](C(C)(C)C)[C@@H]1C,71 ± 2
C=C1[C@@H](C)O[C@@H]1C(C)(C)C,94 ± 2
C=CO[C@@H]1[C@@H](C)CC1(C)C,96 ± 2
C=COC(C=C)C(C)(C)C,102 ± 2

isomer,energy
C[Si@]1([C@@H](Cl)C(O)=S)CN=C1N,0
C[Si@@]1(C=N)CNSC(=O)[C@@H]1Cl,29 ± 3
C[Si@@]12CN(SC(=O)[C@@H]1Cl)[C@@H]2N,53 ± 3
C[Si@]1([C@@H](Cl)C(O)=S)C=N[C@@H]1N,62 ± 3
C[Si@@]12CN(SC(O)=C1Cl)[C@@H]2N,87 ± 3
C[Si@]1(C(Cl)=C=O)CN(S)[C@@H]1N,131 ± 3
C[Si-]1CN(C=[NH2+])SC(=O)C1Cl,173 ± 3